Calculated reactions, lowest barriers found (gas phase, electronic energies; reactants and products apart; machine-learned potential)

{
  "reactant": "C=C1N=C=NCN1",
  "reactions_kcal_mol": [
    {
      "product": "C=C=N.C=NC#N",
      "barrier": 22.6,
      "reaction_energy": 5.1,
      "error": 0.5,
      "type": "retro-[4+2] cycloaddition"
    }
  ]
}

---

{
  "reactant": "C/C=C1\\CCN1.OC/C(O)=C\\S",
  "reactions_kcal_mol": [
    {
      "product": "CC[C@@]1([C@](O)(C=S)CO)CCN1",
      "barrier": 14.0,
      "reaction_energy": -20.2,
      "error": 0.8,
      "type": "addition"
    },
    {
      "product": "CC[C@@]1([C@@H](S)C(=O)CO)CCN1",
      "barrier": 14.8,
      "reaction_energy": -31.2,
      "error": 0.8,
      "type": "addition"
    },
    {
      "product": "C[C@@H]([C@@H]1CCN1)[C@@](O)(C=S)CO",
      "barrier": 32.0,
      "reaction_energy": -19.4,
      "error": 0.8,
      "type": "addition"
    }
  ]
}

---

{
  "reactant": "C#CCC(C)S.C=C(Cl)CC=N",
  "reactions_kcal_mol": [
    {
      "product": "C=C(Cl)C[C@@H](N)C=C=C[C@@H](C)S",
      "barrier": 32.3,
      "reaction_energy": -21.7,
      "error": 0.9,
      "type": "addition"
    },
    {
      "product": "CC(S)C/C=C/C/C(Cl)=C\\C=N",
      "barrier": 33.1,
      "reaction_energy": -38.5,
      "error": 0.8,
      "type": "addition"
    },
    {
      "product": "C[C@@H](S)C=C=CC[C@@H](Cl)CC=N",
      "barrier": 36.1,
      "reaction_energy": -25.8,
      "error": 0.8,
      "type": "addition"
    },
    {
      "product": "C[C@@H](S)C=C=CC[C@H](Cl)CC=N",
      "barrier": 36.4,
      "reaction_energy": -25.8,
      "error": 0.8,
      "type": "addition"
    },
    {
      "product": "C=C(Cl)/C=C/NC(=C)CC(C)S",
      "barrier": 39.3,
      "reaction_energy": -39.1,
      "error": 0.8,
      "type": "addition"
    },
    {
      "product": "C=C(Cl)/C=C/N/C=C/CC(C)S",
      "barrier": 40.8,
      "reaction_energy": -37.5,
      "error": 0.8,
      "type": "addition"
    },
    {
      "product": "C#CC[C@@H](C)S[C@](C)(Cl)CC=N",
      "barrier": 47.0,
      "reaction_energy": -21.4,
      "error": 0.9,
      "type": "addition"
    },
    {
      "product": "C=C(/C=C(\\Cl)CC=N)CC(C)S",
      "barrier": 78.2,
      "reaction_energy": -38.3,
      "error": 0.8,
      "type": "addition"
    }
  ]
}

---

{
  "reactant": "O=CC=C=COc1ccccc1",
  "reactions_kcal_mol": [
    {
      "product": "C#C[C@@H](C=O)[C@H]1C=CC=CC1=O",
      "barrier": 40.6,
      "reaction_energy": 10.8,
      "error": 0.5,
      "type": "[3,3] sigmatropic shift"
    },
    {
      "product": "C#C[C@@H](C=O)[C@@H]1C=CC=CC1=O",
      "barrier": 42.2,
      "reaction_energy": 10.3,
      "error": 0.5,
      "type": "[3,3] sigmatropic shift"
    },
    {
      "product": "O=CC#C[C@@H]1O[C@@]12C=CC=CC2",
      "barrier": 67.3,
      "reaction_energy": 37.8,
      "error": 0.5
    }
  ]
}

---

{
  "reactant": "C=C/C(C=S)=C(/O)CN",
  "reactions_kcal_mol": [
    {
      "product": "C=C/C(=C/S)C(=O)CN",
      "barrier": 5.6,
      "reaction_energy": 1.4,
      "error": 0.6,
      "type": "[1,5] hydrogen shift"
    },
    {
      "product": "C=C/C(=C/[S-])C(O)C=[NH2+]",
      "barrier": 44.8,
      "reaction_energy": 15.6,
      "error": 0.7,
      "type": "[1,2] hydrogen shift"
    },
    {
      "product": "C/C=C(C=S)\\C(O)=C\\N",
      "barrier": 45.0,
      "reaction_energy": 1.7,
      "error": 0.7,
      "type": "[1,5] hydrogen shift"
    },
    {
      "product": "OC1=C(C=S)CCNC1",
      "barrier": 63.5,
      "reaction_energy": -8.2,
      "error": 0.6
    }
  ]
}

---

{
  "reactant": "C=C(C=O)C1COCS1",
  "reactions_kcal_mol": [
    {
      "product": "C/C(C=O)=C\\COC=S",
      "barrier": 39.8,
      "reaction_energy": 1.9,
      "error": 0.7
    },
    {
      "product": "C[C@]1(C=O)[C@@H]2OCS[C@@H]21",
      "barrier": 68.6,
      "reaction_energy": 9.4,
      "error": 2.1
    }
  ]
}